Calculated reaction energies (gas phase, electronic energies; products apart; from a machine-learned potential, ±3 kJ/mol)

reactant: C=[C:1]1C[C:2]2=CC=C[C:3]12F
product: C=[C:1]1C[C:2]12C=CC=[C:3]2F
bonds: broken C1-C3; formed C1-C2
reaction energy: -23 kJ/mol

reactant: FC12[C:2](=[CH2:1])C[C:3]1=CC=[CH:4]2
product: F[C@@]12[C@@:2]34C[C@@:3]13C=C[C@@H:4]2[CH2:1]4
bonds: formed C1-C4, C2-C3
reaction energy: 81 kJ/mol

reactant: C=C1C[C:1]2=CC=C[C:2]12[F:3]
product: C=C1C[C:1]2([F:3])C=CC=[C:2]12
bonds: broken C2-F3; formed C1-F3
reaction energy: -13 kJ/mol

reactant: C=C1C[C:1]2=[CH:2][CH:3]=C[C:4]12F
product: C=C1C[C:1]#[C:2][CH2:3]C=[C:4]1F
bonds: broken C1-C4, C2-H5; formed C3-H5
reaction energy: 49 kJ/mol

reactant: CC[C@@H]1C[C@@:1](CF)([SH:2])[O:3]1
product: CCC(C[C:1](CF)=[S:2])[OH:3]
bonds: broken C1-O3, S2-H4; formed O3-H4
reaction energy: -26 kJ/mol

reactant: CC[C@@H:1]1[CH2:2][C@:3](S)(CF)[O:4]1
product: CC[CH:1]=[O:4].FC[C:3](S)=[CH2:2]
bonds: broken C1-C2, C3-O4
reaction energy: 46 kJ/mol

reactant: CC[C@@H:1]1[CH2:2][C@:3](S)(CF)[O:4]1
product: CC[CH:1]=[CH2:2].FC[C:3](S)=[O:4]
bonds: broken C1-O4, C2-C3
reaction energy: 21 kJ/mol

reactant: C[CH2:1][C@@H:2]1C[C@](S)(CF)[O:3]1
product: C/[CH:1]=[CH:2]\CC(S)(CF)[OH:3]
bonds: broken C1-H4, C2-O3; formed O3-H4
reaction energy: -21 kJ/mol

reactant: CC[C@H]1O[C@:2](CF)([SH:3])[CH2:1]1
product: CCC1O[C:2](CF)=[CH:1]1.[SH2:3]
bonds: broken C1-H4, C2-S3; formed S3-H4
reaction energy: 123 kJ/mol

reactant: CC[C@H]1O[C@@:2]([SH:3])([CH2:4][F:5])[CH2:1]1
product: CCC1O[C:2](=[S:3])[CH2:4][CH2:1]1.[FH:5]
bonds: broken C1-C2, S3-H6, C4-F5; formed C1-C4, F5-H6
reaction energy: -83 kJ/mol